Calculated reactions, lowest barriers found (gas phase, electronic energies; reactants and products apart; closed-shell steps only; from a machine-learned potential)

Start: C#CS/C=C/C.OSC1CO1
- C#CS[C@@H](CC)OS[C@@H]1CO1: Ea = 195 ± 4 kJ/mol; ΔE -70 ± 3 kJ/mol
- C#CS[C@@H](CC)OS[C@H]1CO1: Ea = 195 ± 3 kJ/mol; ΔE -73 ± 3 kJ/mol
- C=C(OSC1CO1)S/C=C/C: Ea = 207 ± 4 kJ/mol; ΔE -128 ± 3 kJ/mol


Start: CN=C=CON.O=C=C(F)NO
- C/N=C1\C(=O)[C@@](F)(NO)[C@H]1ON: Ea = 21 ± 4 kJ/mol; ΔE -224 ± 4 kJ/mol
- C/N=C(/CON)N(O)C(F)=C=O: Ea = 139 ± 4 kJ/mol; ΔE -150 ± 4 kJ/mol


Start: COC1CC(=S)P(Cl)O1
- CO.S=c1ccop1Cl: Ea = 232 ± 3 kJ/mol; ΔE 71 ± 3 kJ/mol
- COP1(Cl)=C([S-])CC=[O+]1: Ea = 242 ± 3 kJ/mol; ΔE 166 ± 3 kJ/mol
- CO/C=C\C(=S)P(O)Cl: Ea = 244 ± 3 kJ/mol; ΔE 22 ± 3 kJ/mol
- COC(=O)C/C(S)=P\Cl: Ea = 256 ± 3 kJ/mol; ΔE 12 ± 3 kJ/mol
- COC1C=C(S)P(Cl)O1: Ea = 263 ± 3 kJ/mol; ΔE -1 ± 3 kJ/mol
- S[C@@]12CO[C@@H](C1)OP2Cl: Ea = 276 ± 3 kJ/mol; ΔE -45 ± 3 kJ/mol
- COP(Cl)C(=S)CC=O: Ea = 336 ± 3 kJ/mol; ΔE 37 ± 3 kJ/mol


Start: CC1=C=C(Cl)SCO1
- C=O.CC#CC(=S)Cl: Ea = 91 ± 2 kJ/mol; ΔE 17 ± 2 kJ/mol
- C=[S+]C(Cl)=C=C(C)[O-]: Ea = 132 ± 2 kJ/mol; ΔE 125 ± 9 kJ/mol
- CC1=C(C(=S)Cl)CO1: Ea = 172 ± 9 kJ/mol; ΔE -119 ± 2 kJ/mol


Start: SC1=CC=CC1.SON1CSO1
- [O-]N(CSC1C=CC(=[SH+])C1)OS: Ea = 57 ± 9 kJ/mol; ΔE -72 ± 9 kJ/mol
- SC1(SON2CSO2)C=CCC1: Ea = 97 ± 4 kJ/mol; ΔE -93 ± 4 kJ/mol


Start: CC(=N)[C@@](C)(F)[C@@H](N)[C@H](N)O
- CC(=N)[C@@](C)(F)[C@@H](N)C=O.N: Ea = 164 ± 3 kJ/mol; ΔE 54 ± 3 kJ/mol
- C/C(N)=C(/C)F.N=CC(N)O: Ea = 216 ± 3 kJ/mol; ΔE 128 ± 3 kJ/mol
- CC(=N)C(C)(F)[CH-][NH3+].NC=O: Ea = 225 ± 3 kJ/mol; ΔE 242 ± 3 kJ/mol
- CC(=N)[C@@](C)(F)[C@@H](N)C=N.O: Ea = 245 ± 3 kJ/mol; ΔE 64 ± 3 kJ/mol
- C.C[C@@]1(F)C(=N)O[C@@H](N)[C@@H]1N: Ea = 385 ± 3 kJ/mol; ΔE 11 ± 3 kJ/mol


Start: [BH3-]C(C#[O+])Cc1ccccc1
- [O+]#C[C@@H]1[BH2-][C@H]2C=CCC=C2C1: Ea = 327 ± 3 kJ/mol; ΔE 50 ± 3 kJ/mol


Start: CC(=O)[C@@H]1C2=N[C@@H]21
- [CH]N=C=CC(C)=O: Ea = 153 ± 2 kJ/mol; ΔE -38 ± 2 kJ/mol